[1,4] hydrogen shift, calculated barrier and reaction energy (electronic energies, gas phase; closed-shell steps only)

(barrier, reaction energy; kcal/mol)
NC1[NH+]=CC([O-])=C=C1Br>>NC1N=CC(O)=C=C1Br  76.7 ± 0.9  -12.5 ± 0.7
FC([S-])=C=[SH+]>>FC(S)=C=S  16.1 ± 0.6  -22.8 ± 0.4
CCC1=CN(S)/C1=C\N>>CCC1=C[N+]([S-])=C1CN  47.9 ± 0.6  21.6 ± 0.6
C=C(OC)C(N)=C(C)C>>C=[O+][C-](C)C(N)=C(C)C  60.6 ± 0.6  46.3 ± 0.6
CN=C=C(N)C(N)(N)F>>C=N[C]C(N)C(N)(N)F  60.6 ± 0.7  18.2 ± 0.6
C[C@H]1N=N[C@@](F)([C@H](N)S)C1=O>>C[C@H]1N=[NH+][C@@](F)([C@H](N)[S-])C1=O  31.4 ± 0.8  29.7 ± 0.8